Lowest calculated barriers found (electronic energies, gas phase; reactants and products apart; closed-shell steps only)

reaction, barrier, reaction energy (kcal/mol)
N=C=C=CC=O.O=C=CSC=S>>N=C=C1C([O-])=C[S+](C=S)C1C=O,21.1 ± 0.9,-11.3 ± 0.9
N=C=C=CC=O.O=C=CSC=S>>N#C/C(=C/C=O)C(C=O)SC=S,47.3 ± 0.8,-58.0 ± 0.8
N#COC(=O)CS>>N=C=O.O=C=CS,35.2 ± 0.5,+4.0 ± 0.5
N#COC(=O)CS>>N#COC1(O)CS1,47.8 ± 0.5,+19.2 ± 0.5
N#COC(=O)CS>>N#COCC(=O)S,63.8 ± 0.5,+7.8 ± 0.5
O=[N+]([O-])OCCC1CCC1>>O=CCC1CCC1.O=NO,46.3 ± 0.7,-18.1 ± 0.7
N=C(CO)CC=O>>N=C1COC(O)C1,39.3 ± 0.5,-6.8 ± 0.5
N=C(CO)CC=O>>C=C(N)CO.[C-]#[O+],43.8 ± 0.5,+1.9 ± 0.5
N=C(CO)CC=O>>N/C(=C/C=O)CO,52.9 ± 0.5,-6.1 ± 0.5
N=C(CO)CC=O>>O/C=C1/CC(O)N1,62.8 ± 0.5,+16.0 ± 0.5
N=C(CO)CC=O>>N=C(/C=C\O)CO,70.7 ± 0.6,+1.3 ± 0.5
N=C(CO)CC=O>>N/C(=C/O)CC=O,87.9 ± 0.5,+2.2 ± 0.5
N=C(CO)CC=O>>CC=O.N#CCO,95.0 ± 0.5,+9.7 ± 0.5
N=C(CO)CC=O>>C=O.N=CCC=O,98.1 ± 0.5,+23.7 ± 0.5
N=C(CO)CC=O>>CO.N#CCC=O,104.6 ± 0.6,+12.0 ± 0.5
C=C1COCC(C)([SiH3])C1>>C=C(C)COCC(=C)[SiH3],56.8 ± 0.7,+18.7 ± 0.6
C=C1COCC(C)([SiH3])C1>>C=C(C)CC(C)([SiH3])C=O,57.1 ± 0.6,-1.9 ± 0.6
C=C1COCC(C)([SiH3])C1>>C=C(C=O)CC(C)(C)[SiH3],86.8 ± 2.1,-2.4 ± 0.6
C=C1COCC(C)([SiH3])C1>>C=C([SiH3])CC(=C)COC,125.5 ± 0.7,+20.7 ± 0.6
C[Si@@]1([O-])N=[S+]C[C@H]1O>>CN1SCC(O)[Si]1=O,21.6 ± 0.6,-24.8 ± 0.6